Retro-[2+2] cycloaddition: 6 computed examples (gas phase, electronic energies; products apart; closed-shell steps only)

barrier, reaction energy in kJ/mol
- O=C1OCC1(O)N=S → C=C(O)N=S.O=C=O: 125 ± 9, -114 ± 9
- CC(=C=O)C1(N)CCN1 → C=C.CC(=C=O)C(=N)N: 229 ± 9, 5 ± 3
- C[C@H]1SC[C@H]1C=O → C/C=C\C=O.C=S: 237 ± 9, 116 ± 2
- O[C@H]1NC[C@H]1S → C=CS.N=CO: 266 ± 9, 20 ± 2
- CC(C)(CBr)C1CCO1 → C=CC(C)(C)CBr.C=O: 269 ± 3, 55 ± 3
- CC1(CC=O)CCO1 → C=C.CC(=O)CC=O: 275 ± 1, 24 ± 1